Computed reactant, transition state and product (electronic energies, gas phase; from a machine-learned potential, ±0.03 eV)

C[C@@H]1CC(=S)O[C@H]1C → C=CC(C)CC(=O)S

Start (Å)
C 1.488 -0.926 -0.985
C 0.089 -0.466 -0.599
C -0.151 0.987 -1.002
C 0.341 1.766 0.194
S 0.747 3.333 0.261
O 0.398 0.954 1.256
C -0.070 -0.381 0.920
C -1.487 -0.543 1.419
H 1.617 -0.912 -2.067
H 2.239 -0.265 -0.549
H 1.681 -1.937 -0.631
H -0.661 -1.135 -1.021
H 0.370 1.293 -1.905
H -1.211 1.210 -1.135
H 0.603 -1.062 1.441
H -1.543 -0.307 2.479
H -1.818 -1.570 1.270
H -2.164 0.122 0.881

Saddle point (Å), 2.42 eV above the start
C 1.363 -1.340 -0.912
C 0.090 -0.576 -0.579
C 0.168 0.920 -1.073
C 0.307 1.735 0.193
S -0.963 2.788 0.647
O 1.144 1.305 1.000
C -0.179 -0.579 0.892
C -1.424 -0.156 1.404
H 1.531 -1.350 -1.988
H 2.215 -0.857 -0.435
H 1.308 -2.373 -0.568
H -0.769 -1.037 -1.074
H 1.060 1.023 -1.692
H -0.704 1.213 -1.647
H 0.593 -0.930 1.562
H -1.613 -0.361 2.452
H -2.275 -0.336 0.752
H -1.384 1.069 1.292

Product (Å), 0.53 eV from the start
C 1.457 -1.153 -0.287
C 0.058 -0.562 -0.448
C 0.110 0.862 -1.043
C 0.879 1.843 -0.185
S -0.023 2.797 1.028
O 2.069 2.005 -0.275
C -0.691 -0.611 0.851
C -1.876 -1.198 1.015
H 2.005 -1.119 -1.227
H 2.035 -0.600 0.453
H 1.388 -2.189 0.040
H -0.496 -1.162 -1.172
H 0.636 0.824 -1.997
H -0.903 1.224 -1.211
H -0.211 -0.144 1.706
H -2.366 -1.216 1.977
H -2.383 -1.684 0.191
H -1.221 2.243 0.811

Bond lengths, start to saddle to product (Å; atoms in order): O6–C7 1.45, 2.30, 3.97; C8–H18 1.09, 1.23, 3.51; S5–H18 4.38, 1.88, 1.34


C/C=N/C(O)=C(/C)C(O)S → CC(=C/O)/C(O)=N\C(C)S ([1,5] shift of a group)

Start (Å)
C -0.809 -3.042 0.520
C -0.965 -1.630 0.086
N -0.114 -1.063 -0.675
C -0.360 0.301 -0.980
O -1.348 0.515 -1.900
C 0.333 1.304 -0.434
C 0.068 2.740 -0.765
C 1.402 1.016 0.587
O 2.281 -0.025 0.276
S 0.540 0.769 2.201
H -0.736 -3.074 1.607
H -1.688 -3.625 0.239
H 0.082 -3.481 0.080
H -1.832 -1.081 0.462
H -1.477 -0.302 -2.388
H -0.151 3.302 0.144
H 0.946 3.196 -1.227
H -0.773 2.841 -1.443
H 2.021 1.902 0.704
H 1.757 -0.756 -0.077
H 1.651 0.706 2.947

Saddle point (Å), 1.24 eV above the start
C -0.401 -2.599 1.091
C -0.677 -1.225 0.543
N -0.205 -1.009 -0.721
C -0.392 0.248 -1.205
O -1.265 0.432 -2.214
C 0.300 1.310 -0.687
C -0.042 2.753 -0.914
C 1.359 0.965 0.209
O 2.150 -0.089 0.020
S 0.152 0.115 2.032
H -0.714 -2.684 2.128
H -0.949 -3.326 0.492
H 0.660 -2.828 1.013
H -1.681 -0.857 0.755
H -1.662 -0.431 -2.376
H -0.123 3.283 0.038
H 0.709 3.266 -1.516
H -0.997 2.837 -1.428
H 1.869 1.772 0.721
H 1.584 -0.744 -0.460
H 1.152 -0.677 2.445

Product (Å), -0.24 eV from the start
C -0.110 -2.055 1.321
C -1.170 -1.010 1.012
N -1.281 -0.757 -0.413
C -0.604 0.094 -1.065
O -0.882 0.246 -2.385
C 0.506 0.997 -0.664
C 0.210 2.464 -0.553
C 1.749 0.516 -0.574
O 2.145 -0.769 -0.767
S -1.045 0.435 2.124
H -0.192 -2.371 2.358
H -0.250 -2.921 0.675
H 0.890 -1.655 1.163
H -2.141 -1.411 1.301
H -1.635 -0.333 -2.562
H -0.530 2.655 0.222
H 1.117 3.017 -0.313
H -0.183 2.843 -1.496
H 2.587 1.156 -0.339
H 1.386 -1.304 -1.020
H 0.259 0.673 1.939

Bond lengths, start to saddle to product (Å; atoms in order): C8–S10 1.85, 2.35, 3.88; C2–S10 3.53, 2.17, 1.83


C1=CC2(CCCC2)SC1 → SC/C=C\C1=CCCC1

Start (Å)
C -1.091 -0.416 -2.307
C -1.233 -0.428 -0.985
C -0.029 -0.138 -0.142
C -0.154 1.203 0.615
C 0.709 1.014 1.854
C 0.328 -0.398 2.295
C 0.244 -1.185 0.979
S 1.354 -0.111 -1.354
C 0.284 -0.129 -2.824
H -1.909 -0.578 -2.995
H -2.183 -0.599 -0.491
H -1.197 1.341 0.918
H 0.132 2.042 -0.015
H 0.539 1.768 2.621
H 1.765 1.048 1.574
H -0.651 -0.369 2.779
H 1.032 -0.837 2.999
H -0.539 -1.943 0.995
H 1.181 -1.699 0.772
H 0.321 0.830 -3.343
H 0.636 -0.899 -3.508

Saddle point (Å), 2.62 eV above the start
C -0.883 -0.321 -2.292
C -1.017 -0.817 -1.022
C -0.319 -0.418 0.124
C 0.032 0.984 0.480
C 0.744 0.875 1.827
C 0.068 -0.328 2.492
C -0.134 -1.301 1.326
S 1.852 0.510 -1.992
C 0.298 0.376 -2.852
H -1.632 -0.597 -3.025
H -1.736 -1.621 -0.889
H -0.902 1.552 0.562
H 0.636 1.463 -0.308
H 0.677 1.786 2.419
H 1.801 0.660 1.654
H -0.903 -0.029 2.892
H 0.650 -0.755 3.306
H -0.960 -2.002 1.455
H 0.770 -1.901 1.174
H 0.027 1.431 -3.039
H 0.469 -0.029 -3.853

Product (Å), 0.76 eV from the start
C -0.679 -0.477 -2.302
C -0.902 -0.918 -1.054
C -0.437 -0.365 0.218
C -0.126 0.896 0.556
C 0.353 1.004 1.978
C -0.070 -0.344 2.588
C -0.210 -1.296 1.391
S 1.909 0.496 -2.574
C 0.104 0.735 -2.697
H -1.067 -1.077 -3.115
H -1.455 -1.847 -0.963
H -0.184 1.753 -0.097
H 1.914 0.211 -1.266
H -0.079 1.853 2.505
H 1.439 1.137 2.002
H -1.042 -0.228 3.066
H 0.628 -0.707 3.339
H -1.025 -2.010 1.512
H 0.701 -1.880 1.225
H -0.173 1.613 -2.123
H -0.064 0.968 -3.746

Changing bonds at start, saddle and product (Å; atoms numbered as listed): C3–S8 1.84, 3.17, 3.75; C4–H13 1.09, 1.10, 2.82; S8–H13 2.81, 2.29, 1.34